Calculated barriers (gas phase, electronic energies; relative to separate molecules; closed-shell steps only)

reaction, barrier (kcal/mol)
C#CCOC.SC1C=NCO1 >> COC/C=C/[C@@H]1N=CO[C@H]1S  31.5 ± 0.8
C#CCOC.SC1C=NCO1 >> C=C(COC)[C@@H]1N=CO[C@@H]1S  34.1 ± 0.8
C#CCOC.SC1C=NCO1 >> C=C(COC)SC1C=NCO1  57.1 ± 2.1
CNC#CC1(C)CC(=O)S1 >> C=C(C)C#CNC.O=C=S  33.3 ± 0.7
CNC#CC1(C)CC(=O)S1 >> C=C=O.CNC#CC(C)=S  48.4 ± 0.7
CNC#CC1(C)CC(=O)S1 >> CN=C=C=C(C)CC(=O)S  49.4 ± 0.8
CC(C)=C(Cl)C(N)C#N >> CC(C)=C(Cl)C=N.[C-]#[NH+]  43.4 ± 0.6
CC(C)=C(Cl)C(N)C#N >> C#N.C=C(C)/C(Cl)=C/N  49.5 ± 0.7
CC(C)=C(Cl)C(N)C#N >> CC1(C)[C@@H](Cl)[C@]1(N)C#N  66.3 ± 0.6
CC(C)=C(Cl)C(N)C#N >> CC(C)=C=C(N)C#N.Cl  70.4 ± 0.6
CC(C)=C(Cl)C(N)C#N >> CC1=C(Cl)C(N)C(=N)C1  90.3 ± 0.6
C=C[C@@](C)(CNC)[C@H](C)Cl >> C/C=C(\C)C(C)Cl.C=NC  49.9 ± 0.7
C=C[C@@](C)(CNC)[C@H](C)Cl >> C/C=C(/C)CNC.C=CCl  65.8 ± 0.7
C=C[C@@](C)(CNC)[C@H](C)Cl >> CNC[C@]1(C)[C@H](C)C[C@@H]1Cl  101.7 ± 0.8
NC[NH+]1CC1CCl >> [NH3+]CN1CC1CCl  28.6 ± 0.5
NC[NH+]1CC1CCl >> ClCC1CNC[NH2+]1  36.7 ± 0.5
NC[NH+]1CC1CCl >> ClCC1C[NH2+]CN1  39.4 ± 0.5
NC[NH+]1CC1CCl >> CC(CCl)NC=[NH2+]  55.4 ± 0.5
NC[NH+]1CC1CCl >> C=C1C[NH+]1CN.Cl  83.3 ± 0.5
NC[NH+]1CC1CCl >> NC[NH+]1CCC1Cl  84.7 ± 0.6
NC[NH+]1CC1CCl >> ClCC12C[NH+]1C2.N  91.4 ± 0.5
O=C1CCN1O.O=C=C1CCO1 >> O=C(C1=CCO1)C1(O)CCN1O  30.6 ± 0.8
C=NC/C(C)=N\CO >> CN1CC1(C)/N=C/O  37.6 ± 0.6
C=NC/C(C)=N\CO >> C=C1CNCN1CO  61.5 ± 0.6
C=NC/C(C)=N\CO >> C=NCC(=C)NCO  67.9 ± 0.6
C=NC/C(C)=N\CO >> C=C=NCO.C=NC  72.8 ± 0.6
C/C=N/C1CCOC1 >> C=CNC1CCOC1  68.7 ± 0.6
C/C=N/C1CCOC1 >> C=CC(CO)/N=C/C  83.0 ± 0.6
C/C=N/C1CCOC1 >> C/C=N/C(C=O)CC  86.8 ± 2.1
C/C=N/C1CCOC1 >> C=C(CCO)/N=C/C  90.3 ± 0.6
C/N=C(/O)C1C[BH2-][OH+]C1 >> CNC(=O)C1C[BH2-][OH+]C1  38.9 ± 0.6
CC1(O)C=C/C1=C\CO >> C/C(O)=C\C=C=CCO  34.8 ± 0.4
CC1(O)C=C/C1=C\CO >> C[C@@]12O[C@@H]1C=C2CCO  64.2 ± 0.4
CC1(O)C=C/C1=C\CO >> C[C@@]1(O)C[C@@H]2OCC=C21  74.9 ± 0.4
CC1(O)C=C/C1=C\CO >> C[C@@]1(O)CC=C1[C@@H]1CO1  76.1 ± 0.5
CC1(O)C=C/C1=C\CO >> CC1(O)CC=C1/C=C\O  77.3 ± 0.4
CC1OCC(=C=C=CO)O1 >> CC1OCC(=C=CC=O)O1  51.4 ± 0.5
CC1OCC(=C=C=CO)O1 >> C=COCC(=O)C=C=CO  57.4 ± 0.5
CC1OCC(=C=C=CO)O1 >> C=COCC(O)=C=C=CO  57.4 ± 0.4
CC1OCC(=C=C=CO)O1 >> CC(O)OC=C=C=C=CO  87.5 ± 2.0
C=C(C)OC(=S)SC(=C)C >> C[C-]1CCC2(C)OC(=S)[S+]12  48.2 ± 2.1
C=C(C)OC(=S)SC(=C)C >> C=C(C)SC(=O)S.C=C=C  52.7 ± 0.7
C=C(C)OC(=S)SC(=C)C >> C=C(C)SC(=S)CC(C)=O  54.5 ± 0.7
C=C(C)OC(=S)SC(=C)C >> C=C(C)SC(=C)C.O=C=S  58.0 ± 0.7
C=C(C)OC(=S)SC(=C)C >> C=C(C)OC1SCC(=C)S1  66.2 ± 0.8
C=C(C)OC(=S)SC(=C)C >> C=C(C)OC(=S)S.C=C=C  85.5 ± 0.8